Computed reactions, easiest found (electronic energies, gas phase; relative to separate molecules; ±0.6 kcal/mol)

CB(CBr)NS.N#CCl

| product | barrier (kcal/mol) | reaction energy (kcal/mol) | kind |
|---|---|---|---|
| CB(CBr)/N=C(\Cl)NS | 26.4 | -14.9 |  |
| C/C(Cl)=N\B(CBr)NS | 41.0 | -36.7 |  |
| CB(/N=C(/Cl)CBr)NS | 46.9 | -35.9 |  |
| CB(CBr)N(S)C(=N)Cl | 58.5 | -14.9 | addition |